Computed reactant, transition state and product (gas phase, electronic energies; machine-learned potential, ±0.6 kcal/mol)

CCB(C)C(C)S → CBCC.CC=S

20
reactant, positions in Å
C -0.709 2.393 -1.040
C -0.430 0.916 -1.313
B 0.094 0.064 -0.093
C 1.045 0.707 0.989
C -0.266 -1.461 -0.043
C 0.611 -2.510 0.601
S -1.743 -1.021 0.982
H -1.030 2.919 -1.939
H -1.493 2.506 -0.290
H 0.179 2.899 -0.662
H 0.357 0.835 -2.077
H -1.308 0.445 -1.762
H 0.649 1.647 1.378
H 1.290 0.063 1.833
H 1.989 0.962 0.495
H -0.713 -1.828 -0.967
H 1.011 -2.162 1.553
H 0.065 -3.435 0.780
H 1.457 -2.731 -0.051
H -1.073 -0.861 2.130

20
transition state, 40.4 kcal/mol above the reactant
C -0.948 2.409 -0.888
C -0.715 0.900 -0.988
B -0.302 0.288 0.431
C 1.177 0.403 1.023
C -0.376 -1.722 0.013
C 0.861 -2.482 0.374
S -1.575 -1.338 1.075
H -1.168 2.852 -1.861
H -1.787 2.624 -0.226
H -0.074 2.922 -0.484
H 0.074 0.708 -1.724
H -1.621 0.427 -1.374
H 1.366 1.463 1.211
H 1.313 -0.114 1.971
H 1.947 0.062 0.329
H -0.592 -1.631 -1.046
H 1.038 -2.464 1.446
H 0.726 -3.518 0.058
H 1.733 -2.090 -0.147
H -1.096 0.645 1.310

20
product, 32.9 kcal/mol relative to the reactant
C -0.924 2.641 -1.135
C -0.635 1.149 -0.885
B -0.233 0.929 0.613
C 1.218 0.585 1.081
C -0.509 -2.236 0.062
C 0.772 -2.916 0.405
S -1.703 -1.903 1.098
H -1.245 2.813 -2.161
H -1.709 3.003 -0.472
H -0.038 3.251 -0.962
H 0.132 0.806 -1.582
H -1.549 0.586 -1.100
H 1.662 1.540 1.392
H 1.251 -0.052 1.964
H 1.864 0.175 0.304
H -0.620 -1.946 -0.982
H 0.823 -3.147 1.464
H 0.869 -3.834 -0.178
H 1.609 -2.274 0.127
H -1.055 1.176 1.449

Changing bonds at start, saddle and product (Å; atoms numbered as listed): B3-C5 1.57, 2.05, 3.23; S7-H20 1.34, 2.05, 3.17; B3-H20 2.68, 1.24, 1.20


CC#C/C(=C1/CN1)C(N)S → CC=C=C(C1=NC1)C(N)S ([1,5] hydrogen shift)

20
reactant, positions in Å
C -2.562 -1.882 2.267
C -1.626 -1.180 1.394
C -0.842 -0.589 0.690
C 0.103 0.083 -0.143
C -0.249 1.183 -0.804
C -0.064 2.208 -1.802
N -1.332 2.032 -1.016
C 1.494 -0.493 -0.240
N 2.278 0.158 -1.258
S 2.205 -0.410 1.470
H -3.342 -1.206 2.615
H -2.043 -2.281 3.136
H -3.037 -2.709 1.743
H -0.045 1.892 -2.837
H 0.462 3.125 -1.576
H -2.082 1.601 -1.544
H 1.416 -1.551 -0.486
H 3.184 -0.284 -1.322
H 2.442 1.123 -0.997
H 3.288 -1.149 1.193

20
transition state, 42.5 kcal/mol above the reactant
C -3.062 -1.060 1.439
C -1.833 -0.810 0.652
C -0.559 -0.856 0.717
C 0.494 -0.104 0.233
C -0.064 1.054 -0.298
C -0.331 1.848 -1.489
N -1.321 1.411 -0.420
C 1.877 -0.598 -0.048
N 2.482 0.123 -1.140
S 2.786 -0.502 1.564
H -3.607 -0.124 1.563
H -2.828 -1.463 2.421
H -3.720 -1.755 0.919
H -0.350 1.334 -2.442
H -0.128 2.911 -1.521
H -1.902 0.155 -0.284
H 1.826 -1.654 -0.309
H 3.416 -0.224 -1.306
H 2.573 1.102 -0.898
H 3.897 -1.116 1.131

20
product, -1.7 kcal/mol relative to the reactant
C -2.617 -1.642 1.715
C -2.127 -1.370 0.322
C -1.062 -0.670 0.044
C -0.000 0.055 -0.234
C -0.132 1.490 -0.414
C 0.461 2.768 -0.759
N -0.979 2.418 -0.332
C 1.374 -0.554 -0.369
N 1.986 -0.160 -1.610
S 2.290 -0.063 1.169
H -3.602 -1.199 1.856
H -1.940 -1.228 2.455
H -2.711 -2.714 1.881
H 0.588 3.050 -1.796
H 1.055 3.308 -0.032
H -2.697 -1.774 -0.508
H 1.278 -1.635 -0.354
H 2.875 -0.625 -1.734
H 2.156 0.837 -1.622
H 3.452 -0.619 0.807

Bond lengths, start to saddle to product (Å; atoms in order): N7-H16 1.01, 1.39, 4.53; C2-H16 4.07, 1.35, 1.08


C=NCC#CC(N)=O → C#N.C=C=CC(N)=O (loss of hydrogen cyanide)

14
reactant, positions in Å
C 0.646 2.039 -1.246
N -0.473 1.894 -1.822
C -1.362 0.821 -1.390
C -0.875 -0.081 -0.345
C -0.461 -0.822 0.514
C -0.033 -1.758 1.548
N 1.300 -1.727 1.807
O -0.812 -2.484 2.131
H 1.290 2.845 -1.578
H 0.996 1.400 -0.433
H -1.615 0.236 -2.274
H -2.290 1.288 -1.058
H 1.924 -1.205 1.223
H 1.667 -2.408 2.445

14
transition state, 42.1 kcal/mol above the reactant
C 0.580 1.643 -1.022
N -0.424 1.752 -1.674
C -1.765 0.542 -1.379
C -1.325 -0.309 -0.389
C -0.263 -0.440 0.309
C 0.244 -1.342 1.369
N 1.573 -1.179 1.642
O -0.457 -2.130 1.963
H 1.509 2.184 -0.961
H 0.479 0.478 -0.078
H -1.849 0.144 -2.383
H -2.556 1.239 -1.126
H 2.164 -0.689 0.997
H 1.992 -1.856 2.253

14
product, -6.8 kcal/mol relative to the reactant
C 2.829 2.659 -0.471
N 2.550 1.593 -0.136
C -3.058 -0.408 -1.011
C -1.814 -0.355 -0.627
C -0.566 -0.310 -0.232
C -0.045 -1.261 0.795
N 1.256 -1.040 1.119
O -0.711 -2.150 1.288
H 3.085 3.648 -0.777
H 0.110 0.426 -0.650
H -3.353 -1.036 -1.840
H -3.821 0.162 -0.500
H 1.773 -0.266 0.741
H 1.669 -1.622 1.823

Bond lengths, start to saddle to product (Å; atoms in order): C1-H10 1.09, 1.50, 3.52; N2-C3 1.46, 1.83, 6.02; C5-H10 2.82, 1.24, 1.08